Calculated relative energies of isomers, kcal/mol (gas phase, no zero-point energy; best shapes found; ±0.5 kcal/mol)

| isomer | energy |
|---|---|
| C[C@H]1CCN[C@@]1(C)CCl | 0 |
| C/C(CCl)=C(\C)CCN | 11 |
| C[C@H](CCl)[C@@]1(C)CCN1 | 18 |

---

| isomer | energy |
|---|---|
| C=C(O)C(=S)Cl | 0 |
| CSC(Cl)=C=O | 9 |
| OC1=C(Cl)SC1 | 10 |
| OC1=C(SCl)C1 | 45 |
| OC1[CH-][S+]=C1Cl | 55 |